Loss of ethane, calculated barrier (electronic energies, gas phase; closed-shell steps only)

barrier in kcal/mol
C/C=C(/CC)SCC → C=CC(=S)CC.CC: 63.4 ± 0.6
CCC1(O)N=NCO1 → CC.Oc1nnco1: 71.3 ± 0.6
CCC(O)N1CCNC1 → CC.O=CN1CCNC1: 76.9 ± 0.6
CCC(=O)C(=S)C(C)O → CC.CC1OC(=O)C1=S: 84.1 ± 0.7
CC/C(N)=N\N → CC.[NH-][N+]#CN: 84.7 ± 0.5
C=C(C)C1(COCC)CC1 → C=C(C)C1(C=O)CC1.CC: 88.3 ± 0.5
CCC(O)(CCl)C(C)(C)O → CC.CC(C)(O)C(=O)CCl: 89.4 ± 0.7
CCCC[Si](C)(C)CC → C=[Si](C)CCCC.CC: 91.7 ± 0.6
CCCC[Si](C)(C)CC → C=C[Si](C)(C)CC.CC: 91.8 ± 2.1
CC[Si@@](C)(/C(C)=C\F)[C@@H](C)F → CC.CC(=C/F)/[Si](C)=C(/C)F: 99.2 ± 0.8
CC/C(N)=N\N → CC.N=C=NN: 100.5 ± 0.4
CCC(N)(F)P(O)CO → CC.N=C(F)P(O)CO: 109.2 ± 0.6